Computed reactions and their energies (gas phase, electronic energies; products apart; from a machine-learned potential, ±0.6 kcal/mol)

CC1=C[CH:1](C(=S)Cl)[O:2]1>>CC(/C=[CH:1]/C(=S)Cl)=[O:2]
broken C1-O2
energy change -28.5 kcal/mol

CC1=C[CH:1](C(=S)Cl)[O:2]1>>CC(/C=[CH:1]\C(=S)Cl)=[O:2]
broken C1-O2
energy change -22.3 kcal/mol

Cl[C:3](C1OC([CH3:1])=[CH:2]1)=[S:4]>>Cl[C@:3]1([SH:4])[C@H]2OC(=[CH2:1])[C@H:2]21
broken C1-H5; formed C2-C3, S4-H5
energy change +18.6 kcal/mol

CC1=C[CH:1]([C:2](=S)[Cl:3])[O:4]1>>CC1=C[CH:1]([Cl:3])[C:2](=S)[O:4]1
broken C1-O4, C2-Cl3; formed C1-Cl3, C2-O4
energy change -32.8 kcal/mol

C[C:1]1=[CH:2][CH:3](C(=S)Cl)[O:4]1>>C[C:1]#[CH:2].S=C(Cl)[CH:3]=[O:4]
broken C1-O4, C2-C3
energy change +20.0 kcal/mol